Calculated reaction energies (electronic energies, gas phase; products apart; closed-shell steps only)

C=C(C)C(=C)C(O)OC
→ C=C(C)C(=C)C=O.CO: energy change 11.0 ± 0.4 kcal/mol
→ COC(O)C1=C(C)CC1: energy change 6.3 ± 0.4 kcal/mol
→ C=C(C)/C(C)=C/O.C=O: energy change 11.5 ± 0.4 kcal/mol
→ CC(C)=C1CCOC1O: energy change -19.9 ± 0.4 kcal/mol
→ C=C1C(OC)OC1(C)C: energy change 7.2 ± 0.4 kcal/mol
→ C=C1[C@@H](OC)OC[C@@H]1C: energy change -5.9 ± 0.4 kcal/mol
→ C=CC(=C)C.COC=O: energy change -1.2 ± 0.4 kcal/mol


C=NP/C(=C\C)OC
→ C#N.CCC(=P)OC: energy change 3.5 ± 0.6 kcal/mol
→ C=CC1(OC)PN1C: energy change 11.7 ± 0.6 kcal/mol
→ C=[NH+][P-]/C(=C\C)OC: energy change 11.6 ± 0.6 kcal/mol
→ C=NP=C=CC.CO: energy change 24.4 ± 0.6 kcal/mol
→ CO[C@@]12PN1C[C@@H]2C: energy change 12.1 ± 0.6 kcal/mol
→ C/C=C(OC)\P=N\C: energy change 2.1 ± 0.6 kcal/mol
→ C=CC1(OC)CNP1: energy change 4.6 ± 0.6 kcal/mol
→ C=N/P=C(\CC)OC: energy change -6.8 ± 0.6 kcal/mol


C=C1CCC[C@@](C)(S)[C@H]1C
→ C/C=C(\C)CCCC(C)=S: energy change 16.9 ± 0.7 kcal/mol
→ C=C1CCCC(=C)C1C.S: energy change 22.1 ± 0.7 kcal/mol
→ C=C1CCC=C(C)C1C.S: energy change 20.1 ± 0.7 kcal/mol
→ C=C(CC)CCCC(C)=S: energy change 18.5 ± 0.7 kcal/mol
→ C.C=C1CCCC(=S)C1C: energy change 17.0 ± 0.7 kcal/mol


COPC(=C=CBr)B(C)C=S
→ COP[C@@]12B(C)S[C@@H]1/C2=C\Br: energy change -14.2 ± 0.8 kcal/mol
→ Br.C#C/C(=P/OC)B(C)C=S: energy change 12.0 ± 0.8 kcal/mol
→ Br.C#C/C(=P\OC)B(C)C=S: energy change 9.1 ± 0.8 kcal/mol


CC(=S)C[C@@]12COO[C@@H]1O2
→ C=O.CC(=S)CC(=O)C=O: energy change -52.5 ± 0.7 kcal/mol
→ CC(=S)CC1(OC=O)CO1: energy change -64.0 ± 0.7 kcal/mol
→ CC(=S)/C=C1/COOC1O: energy change -14.7 ± 0.7 kcal/mol
→ CC(=S)CC(C=O)/C=[O+]\[O-]: energy change 15.2 ± 0.7 kcal/mol


CC(=S)[C@@H](C=O)[C@@H](C)Br
→ C=C1S[C@@H](O)[C@H]1[C@@H](C)Br: energy change 7.3 ± 0.6 kcal/mol
→ C/C(S)=C(/C=O)C(C)Br: energy change -1.5 ± 0.6 kcal/mol
→ C/C(S)=C\C=O.C=CBr: energy change 28.2 ± 0.6 kcal/mol
→ Br.C/C=C(/C=O)C(C)=S: energy change 16.6 ± 0.7 kcal/mol
→ Br.C=CC(C=O)C(C)=S: energy change 24.4 ± 0.7 kcal/mol
→ CC1=C([C@@H](C)Br)[C@@H](O)S1: energy change 6.8 ± 0.6 kcal/mol
→ CC1=C(C(C)Br)COS1: energy change 11.2 ± 0.7 kcal/mol


CCC(CC)(NC)C(C)=O
→ C=N.CCC(CC)=C(C)O: energy change 27.0 ± 0.7 kcal/mol
→ CCC1(CC)N(C)C1(C)O: energy change 19.6 ± 0.7 kcal/mol
→ C.CCC(CC)=NC.[C-]#[O+]: energy change 17.8 ± 0.7 kcal/mol


C=COCOC(=O)SC
→ C=O.CSC(=O)CC=O: energy change 11.8 ± 0.6 kcal/mol
→ C=COC(=O)SC.C=O: energy change 16.1 ± 0.6 kcal/mol
→ C=COC=O.CSC=O: energy change 11.9 ± 0.6 kcal/mol
→ C=C1OCOC1(O)SC: energy change 8.1 ± 0.7 kcal/mol